Isomers by computed energy, kJ/mol (gas phase, no zero-point energy; best shapes found; from a machine-learned potential)

| isomer | energy |
|---|---|
| CCNCOC=O | 0 |
| OC1CCNCO1 | 5 ± 2 |
| C=NCCC(O)O | 34 ± 2 |
| O=CCCNCO | 45 ± 2 |
| O/C=C/CNCO | 79 ± 2 |

| isomer | energy |
|---|---|
| CC1=CCC1=O | 0 |
| C=CC(C)=C=O | 1 ± 1 |
| C[C@]12C[C@H]1C2=O | 94 ± 1 |
| C=CC1CC1=O | 102 ± 1 |
| C=CC1=C(O)C1 | 169 ± 1 |
| Cc1[c-][oH+]cc1 | 288 ± 1 |

| isomer | energy |
|---|---|
| C/C=C/C(=S)CO | 0 |
| C/C=C/C(S)=C\O | 9 ± 2 |
| CC1C=C(CO)S1 | 33 ± 2 |
| CC=C=C(S)CO | 84 ± 2 |
| C/C=C/C1(S)CO1 | 87 ± 2 |

| isomer | energy |
|---|---|
| CC/C(C)=N/C(N)Cl | 0 |
| C/C=C(/C)NC(N)Cl | 13 ± 2 |
| C/C=C(\C)NC(N)Cl | 18 ± 2 |